Calculated relative energies of isomers, kcal/mol (gas phase, no zero-point energy; best shapes found)

isomer,energy
O=C(Cl)C1(F)CNSC1=O,0.0
O=C1CNSC(=O)C1(F)Cl,9.9 ± 0.7
O=C1SNC=C(O)C1(F)Cl,15.5 ± 0.7
N=CC(=O)C(F)(Cl)C(O)=S,17.5 ± 0.7
O=C1SN2C[C@]2(O)[C@@]1(F)Cl,25.3 ± 0.7
O=C=CNS/C(O)=C(/F)Cl,50.6 ± 0.7

---

isomer,energy
O=C/N=C1\CCNC1,0.0
CC1(N=C=O)CNC1,3.3 ± 0.6
O=C=NCC1CNC1,7.7 ± 0.6
C1=NCC2(CNC2)O1,16.6 ± 0.6
O=CNCC1=CNC1,19.7 ± 0.6
O/C=N\C=C1CNC1,30.5 ± 0.6
O/C=N\CC1=CNC1,34.0 ± 0.6
O=CN1CC12CNC2,37.3 ± 0.6
O=CCNCC1=NC1,43.2 ± 0.6

---

isomer,energy
C[C@H]1CCC(=S)[C@@H](C)C1,0.0
CC1CC(C)(C)CC1=S,2.0 ± 0.6
C=C1SC(C)(C)CC1C,3.0 ± 0.6
CC1CC(C)(C)C=C1S,5.5 ± 0.6
C=C(C)CC(C)C(C)=S,20.6 ± 0.6
C=C(C)CC(C)C(=C)S,24.8 ± 0.6

---

isomer,energy
[SiH3]/C=C/C[SiH3],0.0
C=CC([SiH3])[SiH3],0.2 ± 0.3
[SiH3]CC1C[SiH2]1,11.8 ± 0.3

---

isomer,energy
CC[C@H]1CC[C@@H](C)[C@@H]1O,0.0
CCCCC(C=O)CC,7.8 ± 0.4
CCCCCC(C)C=O,7.8 ± 0.4

---

isomer,energy
C#CCSC=C1N=CC=N1,0.0
C=C=CC1(C=S)N=CC=N1,10.4 ± 0.7
C1=NC2(C=C3CSC32)N=C1,19.6 ± 0.7
C#CCS/C=C1/N=C[C]N1,39.9 ± 0.8